Calculated relative energies of isomers, kJ/mol (gas phase, electronic energies; best shapes found; from a machine-learned potential, ±3 kJ/mol)

| isomer | energy |
|---|---|
| CC(=N)OC1C=CCN=C1 | 0 |
| CC(=O)NN1C=CC=CC1 | 30 |
| C=C/C=C\C=N\NC(C)=O | 50 |